[1,4] shift of a group, calculated (gas phase, no zero-point energy; closed-shell steps only; machine-learned potential)

(reaction energy, barrier; kcal/mol)
COC(N)CN(C)S>>C[N+](C)(S)CC(N)[O-]  35.4 ± 0.6  78.2 ± 0.6
S=CC1=CS1>>[S-]C1=C[S+]=C1  15.0 ± 2.1  31.5 ± 2.0
BCN(NC)C1NS1>>CNN1C=[NH+]S[BH2-]C1  -43.4 ± 0.6  10.6 ± 0.6
C=CSC(F)F>>F[CH-]/[S+]=C\CF  44.0 ± 0.4  75.7 ± 0.4